Isomers by computed energy, kJ/mol (gas phase, electronic energies; best shapes found)

OCCC(Br)c1ccccc1  0
Br[C@@H]1CCO[C@@H]2C=CC=C[C@@H]12  89 ± 3
Br[C@@H]1CCO[C@]12C=CC=CC2  105 ± 3
Br[C@@H]1CCO[C@@]12C=CC=CC2  108 ± 3

CN(CCO)C(N)=O  0
CN(/C=N/O)CCO  250 ± 2
CN(CCO)C1NO1  339 ± 2

CC(=N)C1(CO)CP1O  0
C/C(N)=C(/CO)CP=O  21 ± 3
C=C(N)C1(CO)CP1O  38 ± 3
C=C(N)/C(=C/O)CPO  48 ± 3

CC1=C(C)SC(=S)CO1  0
CC(C)=C1OCC(=S)S1  3 ± 3
CC1=C(C)SC(S)=CO1  33 ± 3
C=C(S)SC(=C)C(C)=O  45 ± 3
CC1=[S+]C([S-])=COC1C  158 ± 3
C=C([S-])/[S+]=C(/C)C(C)=O  198 ± 9